Calculated barriers for different R in [R]CN with nitrone (gas phase, no zero-point energy; reactants and products apart; closed-shell steps only; lowest routes found; from a machine-learned potential, ±3 kJ/mol)

R = silyl: C=[N+](C)[O-].NC[SiH3] → C=NO.CNC[SiH3]

| R | barrier (kJ/mol) | reaction energy (kJ/mol) |
|---|---|---|
| acetoxy | 304 | -16 |
| isopropyl | 279 | -18 |
| silyl | 275 | -21 |
| cyclobutyl | 273 | -18 |
| cyanomethyl | 291 | -19 |
| cyclopropyl | 287 | -16 |